Computed reactions, easiest found (gas phase, electronic energies; reactants and products apart; closed-shell steps only; ±3 kJ/mol)

Start: OCC/N=C/S/C=N\CBr

| product | barrier (kJ/mol) | reaction energy (kJ/mol) | kind |
|---|---|---|---|
| C=NCS/C=N\CBr.C=O | 231 | 109 | loss of formaldehyde |
| C=NCCO.S=C/N=C/Br | 260 | 105 |  |
| OC/C=N\[C@H]1S[C@H]1NCBr | 263 | 13 |  |
| OCC/N=C/S.[C-]#[N+]CBr | 267 | 116 |  |
| C=C/N=C/S/C=N\CBr.O | 311 | 41 | loss of water |

Start: CSC1(C)CC(C)(C)[SiH2]N1

| product | barrier (kJ/mol) | reaction energy (kJ/mol) | kind |
|---|---|---|---|
| CC1=CC(C)(C)[SiH2]N1.CS | 185 | 75 | loss of methanethiol |
| C=C1CC(C)(C)[SiH2]N1.CS | 187 | 76 | loss of methanethiol |
| C=C(CC(C)(C)[SiH2]N)SC | 308 | 35 |  |
| CC1(C)CC(C)(C)SN[SiH2]1 | 374 | 5 |  |
| CSC(C)(CC(C)C)N=[SiH2] | 397 | 178 |  |
| C.CSC1=N[SiH2]C(C)(C)C1 | 421 | 42 | loss of methane |
| CS/C(C)=N/[SiH2]C(C)(C)C | 440 | 20 |  |

Start: C=C/C=C/S.CC#CN(C)O

| product | barrier (kJ/mol) | reaction energy (kJ/mol) | kind |
|---|---|---|---|
| C=CC(C=S)/C(C)=C/N(C)O | 111 | -149 | addition |

Start: ClCCC1=NCPCO1

| product | barrier (kJ/mol) | reaction energy (kJ/mol) | kind |
|---|---|---|---|
| C=NC(=O)CCCl.C=P | 166 | 127 | retro-[4+2] cycloaddition |
| C=PCNC(=O)CCCl | 218 | -18 |  |
| C=CC1=NCPCO1.Cl | 268 | 73 | loss of hydrogen chloride |
| C=PC/N=C(\O)CCCl | 276 | 36 |  |
| ClC/C=C1/NCPCO1 | 292 | 56 | [1,3] hydrogen shift |
| O=CPC/N=C/CCCl | 329 | 66 |  |
| C=NC(CCCl)OC=P | 345 | 121 |  |